Easiest computed reactions found for C#N, by partner (electronic energies, gas phase; reactants and products apart; closed-shell steps only; from a machine-learned potential)

- dimethylborane → C=NB(C)C (barrier 12.2 ± 0.3 kcal/mol, reaction energy -36.6 ± 0.3 kcal/mol)
- formonitrile oxide → c1ncon1 (barrier 15.0 ± 0.4 kcal/mol, reaction energy -53.9 ± 0.3 kcal/mol)
- nitric acid → N=CO[N+](=O)[O-] (barrier 22.9 ± 0.5 kcal/mol, reaction energy -0.2 ± 0.4 kcal/mol)
- vinyl alcohol → N=CCC=O (barrier 23.4 ± 0.3 kcal/mol, reaction energy -16.0 ± 0.3 kcal/mol)
- methyl azide → Cn1cnnn1 (barrier 23.9 ± 0.4 kcal/mol, reaction energy -29.6 ± 0.4 kcal/mol)
- formic acid → N=COC=O (barrier 24.1 ± 0.3 kcal/mol, reaction energy -3.2 ± 0.3 kcal/mol)
- N,N-dimethylvinylamine → CC(C#N)N(C)C (barrier 24.2 ± 0.5 kcal/mol, reaction energy -26.2 ± 0.5 kcal/mol)
- hydrazoic acid → [N-]=[N+]=NC=N (barrier 24.7 ± 0.4 kcal/mol, reaction energy -10.8 ± 0.4 kcal/mol)
- 1-methoxybutadiene → COC1C=CCC=N1 (barrier 24.9 ± 0.6 kcal/mol, reaction energy -22.6 ± 0.6 kcal/mol)
- cyclopentadiene → C1=C[C@H]2C[C@@H]1C=N2 (barrier 25.8 ± 0.5 kcal/mol, reaction energy -3.1 ± 0.5 kcal/mol)
- 1,3-butadiene → C1=CCN=CC1 (barrier 28.0 ± 0.5 kcal/mol, reaction energy -23.5 ± 0.4 kcal/mol)
- isoprene → CC1=CCN=CC1 (barrier 28.5 ± 0.5 kcal/mol, reaction energy -24.2 ± 0.5 kcal/mol)
- 2-methoxybutadiene → COC1=CCN=CC1 (barrier 29.1 ± 0.6 kcal/mol, reaction energy -24.2 ± 0.6 kcal/mol)
- boron trifluoride → F/C=N\B(F)F (barrier 37.1 ± 0.4 kcal/mol, reaction energy 12.2 ± 0.4 kcal/mol)
- hydrogen bromide → N=CBr (barrier 39.5 ± 0.3 kcal/mol, reaction energy -6.0 ± 0.3 kcal/mol)
- pyridine → C1=C[C@@H]2N=C[C@H]1C=N2 (barrier 40.3 ± 0.6 kcal/mol, reaction energy 16.3 ± 0.6 kcal/mol)
- hydrazine → C=N.N=N (barrier 41.2 ± 0.3 kcal/mol, reaction energy 15.6 ± 0.3 kcal/mol)
- dimethylamine → CN(C)C=N (barrier 45.6 ± 0.4 kcal/mol, reaction energy -18.2 ± 0.4 kcal/mol)
- methylamine → CNC=N (barrier 49.3 ± 0.3 kcal/mol, reaction energy -17.0 ± 0.3 kcal/mol)
- hydrogen fluoride → N=CF (barrier 50.8 ± 0.2 kcal/mol, reaction energy -4.6 ± 0.2 kcal/mol)
- methyl hydroperoxide → COOC=N (barrier 50.9 ± 0.4 kcal/mol, reaction energy -12.4 ± 0.3 kcal/mol)
- methanethiol → CSC=N (barrier 52.5 ± 0.3 kcal/mol, reaction energy -12.5 ± 0.3 kcal/mol)
- methanol → COC=N (barrier 52.6 ± 0.3 kcal/mol, reaction energy -14.9 ± 0.3 kcal/mol)
- silane → C=N[SiH3] (barrier 53.7 ± 0.3 kcal/mol, reaction energy -19.9 ± 0.2 kcal/mol)
- ammonia → N=CN (barrier 55.0 ± 0.2 kcal/mol, reaction energy -11.9 ± 0.2 kcal/mol)
- phosphine → N=CP (barrier 55.4 ± 0.2 kcal/mol, reaction energy -6.2 ± 0.2 kcal/mol)
- water → N=CO (barrier 56.9 ± 0.2 kcal/mol, reaction energy -10.9 ± 0.2 kcal/mol)
- hydrogen cyanide → C1=NN=C1 (barrier 70.5 ± 2.0 kcal/mol, reaction energy 61.6 ± 0.3 kcal/mol)
- trimethylamine → [C-]#[N+]CN(C)C.[H][H] (barrier 72.8 ± 0.4 kcal/mol, reaction energy 25.6 ± 0.4 kcal/mol)